Computed activation energies (gas phase, electronic energies; relative to separate molecules; closed-shell steps only; machine-learned potential)

C=CO.O/C=C/CF
→ C[C@@H](O)[C@@H](C=O)CF: barrier 93 ± 2 kJ/mol  (addition)
→ O=CC(CF)CCO: barrier 145 ± 2 kJ/mol  (addition)
→ O=CCC(CO)CF: barrier 146 ± 2 kJ/mol  (addition)
→ CC(O)O/C=C/CF: barrier 176 ± 2 kJ/mol  (addition)
→ OCCC(O)/C=C\F: barrier 183 ± 2 kJ/mol  (addition)
→ OCCO/C=C/CF: barrier 264 ± 2 kJ/mol  (addition)

---

NC/C=C/O.O
→ NCCC(O)O: barrier 217 ± 2 kJ/mol  (addition)
→ NCC(O)CO: barrier 263 ± 2 kJ/mol  (addition)

---

C=CO.O
→ CC(O)O: barrier 213 ± 1 kJ/mol  (addition)
→ OCCO: barrier 280 ± 1 kJ/mol  (addition)

---

CC#C/C=C/O.O
→ C/C(O)=C\C=C\O: barrier 243 ± 1 kJ/mol  (addition)
→ CC=C=CC(O)O: barrier 245 ± 1 kJ/mol  (addition)
→ CC#CC(O)CO: barrier 284 ± 1 kJ/mol  (addition)
→ CC(O)=C=CCO: barrier 284 ± 1 kJ/mol  (addition)

---

COC/C=C\O.O
→ COCCC(O)O: barrier 202 ± 1 kJ/mol  (addition)
→ COCC(O)CO: barrier 291 ± 1 kJ/mol  (addition)

---

O.O/C=C/OC(F)(F)F
→ OC(O)COC(F)(F)F: barrier 223 ± 3 kJ/mol  (addition)
→ OCC(O)OC(F)(F)F: barrier 255 ± 3 kJ/mol  (addition)

---

CC(=O)C/C=C\O.O
→ CC(O)(O)C/C=C\O: barrier 154 ± 1 kJ/mol  (addition)
→ CC(=O)CCC(O)O: barrier 216 ± 1 kJ/mol  (addition)
→ CC(=O)CC(O)CO: barrier 268 ± 1 kJ/mol  (addition)

---

O.O/C=C\Br
→ OC(O)CBr: barrier 215 ± 2 kJ/mol  (addition)
→ Br.O/C=C\O: barrier 231 ± 1 kJ/mol
→ OCC(O)Br: barrier 300 ± 2 kJ/mol  (addition)

---

CC(=O)N/C=C\O.O
→ CC(=O)NC(O)CO: barrier 239 ± 2 kJ/mol  (addition)

---

O.O.O/C=C/CCO
→ O.O.O=CCCCO: barrier 90 ± 1 kJ/mol